Loss of ammonia, calculated reaction energy and barrier (electronic energies, gas phase; products apart; closed-shell steps only; ±0.03 eV)

(reaction energy, barrier; eV)
CC(O)/C(=C\F)CCCN → C=CC/C(=C/F)C(C)O.N: 0.65, 3.25
NCC1CCCC1 → C=C1CCCC1.N: 0.53, 3.28
CC[C@@H](N)[C@H]1CC[C@@H]1NC → C/C=C/[C@H]1CC[C@@H]1NC.N: 0.70, 3.29
CC[C@@H](C(C)C)[C@H](N)OC → CC/C(=C\OC)C(C)C.N: 0.69, 3.52